Calculated reactions, lowest barriers found (gas phase, no zero-point energy; products apart; closed-shell steps only; ±1 kcal/mol)

reaction, barrier, reaction energy (kcal/mol)
CC(=O)NCC(F)Cc1ccccc1>>CC(=O)NC/C=C/c1ccccc1.F  67  14
CC(=O)NCC(F)Cc1ccccc1>>C.O=C=NCC(F)Cc1ccccc1  88  16
CC(=O)NCC(F)Cc1ccccc1>>C[C]O.N=CC(F)Cc1ccccc1  107  91
CC(=O)NCC(F)Cc1ccccc1>>C=NC(C)=O.FCCc1ccccc1  108  37